Calculated reaction energies (gas phase, no zero-point energy; products apart; closed-shell steps only; from a machine-learned potential)

Start: CC(C)C(Br)Cc1ccccc1
→ Br.CC(C)/C=C/c1ccccc1: energy change 0.86 ± 0.04 eV
Start: CP(C)CC(Br)c1cccs1
→ Br.CP(C)/C=C\c1cccs1: energy change 0.85 ± 0.03 eV
→ CP(C)[C@H]1[C@H](Br)[C@@]12C=CCS2: energy change 1.29 ± 0.03 eV
→ CP1C[C@H]2C=C[C@@H](S2)[C@H](Br)C1: energy change 2.73 ± 0.03 eV
→ C=C=CC(=S)C(Br)CP(C)C: energy change 2.04 ± 0.03 eV
→ CP(C)CC(Br)C=C=CC=S: energy change 2.07 ± 0.03 eV
Start: CC(Br)CF
→ CC(F)CBr: energy change -0.06 ± 0.02 eV
→ Br.C=CCF: energy change 1.05 ± 0.02 eV
→ Br.C/C=C/F: energy change 0.94 ± 0.02 eV
→ C=C(C)Br.F: energy change 0.56 ± 0.02 eV
→ FCCCBr: energy change 0.06 ± 0.02 eV
→ BrC1CC1.F: energy change 1.00 ± 0.02 eV
Start: NCCC(Br)C(F)(F)F
→ Br.NC/C=C/C(F)(F)F: energy change 0.89 ± 0.03 eV
→ C=CC(Br)C(F)(F)F.N: energy change 0.76 ± 0.03 eV
→ NCCC(F)C(F)(F)Br: energy change 0.61 ± 0.03 eV
→ F.NCCC(Br)=C(F)F: energy change 1.42 ± 0.03 eV
→ NCC(Br)CC(F)(F)F: energy change -0.11 ± 0.03 eV
→ C=N.CC(Br)C(F)(F)F: energy change 0.97 ± 0.03 eV